Calculated reactions (electronic energies, gas phase; closed-shell steps only; ±0.03 eV)

Start: CN(CC(N)CBr)/N=C/N
→ CN1C[C@H](CBr)N[C@@H](N)N1: activation energy 2.58 eV
→ CN(C)/N=C/N.N=CCBr: activation energy 4.35 eV